Calculated start, saddle point and product (gas phase, electronic energies; ±2 kJ/mol)

C/C=N\C#CC(=O)CBr → CC1N=C=C=C(CBr)O1 (ring closure (ring of 6))

15
reactant, positions in Å
C 0.462 2.192 1.661
C 0.780 0.956 2.428
N 0.569 -0.254 2.060
C 0.005 -0.530 0.883
C -0.513 -0.910 -0.148
C -1.069 -1.356 -1.404
O -2.255 -1.466 -1.601
C 0.005 -1.663 -2.432
Br -0.711 -2.307 -4.093
H -0.153 1.975 0.791
H -0.049 2.906 2.305
H 1.388 2.663 1.330
H 1.250 1.071 3.399
H 0.679 -2.418 -2.038
H 0.576 -0.761 -2.638

15
transition state, 206 kJ/mol above the reactant
C -0.596 1.920 0.827
C -0.147 0.691 1.539
N 1.164 0.410 1.810
C 1.706 0.280 0.654
C 1.607 -0.113 -0.547
C 0.387 -0.855 -0.608
O -0.604 -0.543 0.110
C 0.231 -2.035 -1.518
Br -0.567 -1.424 -3.181
H -1.607 1.786 0.451
H -0.597 2.738 1.549
H 0.073 2.170 0.008
H -0.832 0.295 2.283
H -0.447 -2.769 -1.096
H 1.194 -2.456 -1.777

15
product, 149 kJ/mol relative to the reactant
C -0.790 1.760 0.586
C -0.281 0.528 1.283
N 1.170 0.825 1.780
C 1.802 0.260 0.910
C 1.975 -0.494 -0.152
C 0.716 -0.940 -0.394
O -0.356 -0.611 0.429
C 0.286 -1.864 -1.469
Br -0.742 -0.884 -2.808
H -1.823 1.603 0.286
H -0.726 2.614 1.256
H -0.191 1.953 -0.303
H -0.842 0.264 2.172
H -0.378 -2.638 -1.095
H 1.147 -2.278 -1.975

Changing bonds at start, saddle and product (Å; atoms numbered as listed): C2-O7 5.60, 1.94, 1.42


C/N=C(\N)PCN → C=N.CNC(N)=P

17
reactant, positions in Å
C -0.219 2.082 -0.962
N 0.120 0.748 -0.490
C -0.408 0.378 0.614
N -1.288 1.128 1.370
P 0.046 -1.262 1.319
C 0.464 -2.168 -0.249
N 1.766 -1.818 -0.794
H 0.261 2.253 -1.921
H 0.131 2.856 -0.270
H -1.299 2.204 -1.091
H -1.437 0.837 2.319
H -1.276 2.126 1.241
H -1.289 -1.710 1.483
H 0.433 -3.233 -0.019
H -0.295 -1.962 -1.000
H 1.756 -0.825 -0.998
H 2.493 -1.981 -0.109

17
transition state, 136 kJ/mol above the reactant
C 0.212 1.909 -0.895
N 0.517 0.721 -0.125
C -0.282 0.306 0.834
N -1.393 1.017 1.159
P 0.121 -1.243 1.660
C 0.388 -2.221 -0.416
N 1.298 -1.508 -1.096
H 0.956 2.008 -1.680
H 0.263 2.802 -0.268
H -0.776 1.863 -1.362
H -1.866 0.773 2.008
H -1.496 1.963 0.837
H -1.222 -1.448 2.079
H 0.625 -3.212 -0.043
H -0.643 -2.104 -0.733
H 1.025 -0.156 -0.667
H 2.235 -1.813 -0.845

17
product, 75 kJ/mol relative to the reactant
C -0.094 1.773 -0.916
N 0.059 0.654 -0.015
C -0.785 0.395 1.004
N -1.670 1.404 1.292
P -0.750 -1.145 1.825
C 1.426 -2.741 -0.765
N 1.720 -1.572 -1.174
H 0.617 1.649 -1.727
H 0.128 2.726 -0.428
H -1.101 1.825 -1.335
H -2.165 1.293 2.157
H -1.373 2.348 1.105
H -1.715 -0.756 2.788
H 1.888 -3.647 -1.155
H 0.677 -2.847 0.014
H 0.664 -0.099 -0.327
H 2.434 -1.608 -1.899

Changing bonds at start, saddle and product (Å; atoms numbered as listed): P5-C6 1.86, 2.31, 3.74; N7-H16 1.01, 1.44, 2.00; N2-H16 2.33, 1.15, 1.02